Calculated relative energies of isomers, eV (gas phase, electronic energies; best shapes found; ±0.03 eV)

isomer,energy
CCC(=O)C([SiH2]C)=C(C)C,0.00
CCC(=O)[C@@]1([SiH2]C)C[C@@H]1C,0.25
C=C(C)/C([SiH2]C)=C(\O)CC,0.29

isomer,energy
C=CC(N=C)OCCO,0.00
C=CC1OCCON1C,0.94
C=NOCCO/C=C/C,1.15
C=CON(C)C(O)C=C,1.21